Calculated reactions (gas phase, electronic energies; closed-shell steps only; from a machine-learned potential, ±0.6 kcal/mol)

reactant: O=C1C[CH:2]([CH3:1])[CH2:4]C1=[S:3]
product: O=C(C[CH:2]=[CH2:1])C([SH:3])=[CH2:4]
bonds: broken C1-H5, C2-C4; formed S3-H5
barrier: 56.0 kcal/mol

reactant: CC1CC(=O)C(=[S:1])[CH2:2]1
product: CC1CC(=O)C([SH:1])=[CH:2]1
bonds: broken C2-H3; formed S1-H3
barrier: 60.8 kcal/mol

reactant: CC1CC(=S)C(=[O:2])[CH2:1]1
product: CC1CC(=S)C([OH:2])=[CH:1]1
bonds: broken C1-H3; formed O2-H3
barrier: 73.8 kcal/mol

reactant: C[Si:3](C)(CO[CH:1]=[O:2])[CH3:4]
product: C[Si:3]1(C)CO[CH:1]([CH3:4])[O:2]1
bonds: broken Si3-C4; formed C1-C4, O2-Si3
barrier: 67.8 kcal/mol

reactant: C[Si](C)(C)C[O:1][CH:2]=O
product: C[Si](C)(C)C[OH:1].[O+]#[C-:2]
bonds: broken O1-C2, C2-H3; formed O1-H3
barrier: 71.6 kcal/mol

reactant: C[Si:5](C)(C)[CH2:1][O:2][CH:3]=[O:4]
product: C[Si:5](C)(C)[O:2][CH2:1][O:4][CH:3]
bonds: broken C1-Si5, O2-C3; formed C1-O4, O2-Si5
barrier: 79.6 kcal/mol

reactant: C[Si](C)(CO[CH:1]=[O:2])[CH3:3]
product: C[Si]1(C)CO[CH:1]([OH:2])[CH2:3]1
bonds: broken C3-H4; formed C1-C3, O2-H4
barrier: 85.2 kcal/mol

reactant: C[Si](C)(C[O:1][CH:2]=O)[CH3:3]
product: C[Si](C)(C[OH:1])[CH2:3][CH:2]=O
bonds: broken O1-C2, C3-H4; formed O1-H4, C2-C3
barrier: 88.2 kcal/mol

reactant: C[C:3]1([CH3:4])OCN[CH:2]1C#[CH:1]
product: C[C:3](OCN[CH:2]=C=[CH2:1])=[CH2:4]
bonds: broken C2-C3, C4-H5; formed C1-H5
barrier: 52.0 kcal/mol

reactant: C#CC1C(C)(C)[O:3][CH2:2][NH:1]1
product: C#CC(C(C)(C)[OH:3])[N:1]=[CH2:2]
bonds: broken N1-H4, C2-O3; formed O3-H4
barrier: 66.8 kcal/mol

reactant: CC1([CH3:4])OC[NH:3]C1[C:2]#[CH:1]
product: CC12OC[NH+:3]3C1[C-:2]3[CH2:1][CH2:4]2
bonds: broken C4-H5; formed C1-C4, C1-H5, C2-N3
barrier: 81.6 kcal/mol

reactant: CC1(C)OC[NH:3]C1[C:2]#[CH:1]
product: CC1(C)OC[N:3]2C1[C:2]2=[CH2:1]
bonds: broken N3-H4; formed C1-H4, C2-N3
barrier: 87.2 kcal/mol